Isomers, calculated energies in kJ/mol (gas phase, electronic energies; best shapes found; from a machine-learned potential)

isomer,energy
C=C(OC)C1=COCP1N,0
C=C(OC)[C@@]12CO[C@@H]1P2N,146 ± 3
C=C(OC)C1(P=N)COC1,152 ± 3

isomer,energy
N=C(N)C(=O)CF,0
N=C(N)/C(O)=C\F,30 ± 2
NC(=[NH2+])/C([O-])=C\F,83 ± 2
[NH-]C1=C(O)C(F)[NH2+]1,250 ± 2

isomer,energy
CC[C@H]1[C@H](C)CCC[C@@H]1S,0
CCC[C@@H](C)[C@@H](C=S)CC,83 ± 3
CCCC(C)CCCC=S,84 ± 3
C/C=C\C(C)CCCCS,89 ± 3

isomer,energy
CC/C(N=S=S)=C(/C)O,0
C=C(O)/C(CC)=N\SS,7 ± 3
CC/C(N=S)=C(\O)CS,67 ± 9

isomer,energy
CC(C)=C1BNNC1=O,0
CC1COC(=N)C1=BN,40 ± 3
CC1COC2=C1BNN2,59 ± 3
C[C@@H]1CO[C@@H]2N=[NH+][BH-]=C12,226 ± 3
C[C@@H]1CO[C@H]2N=[NH+][BH-]=C12,226 ± 3
CC1C[OH+]c2n[nH][bH-]c21,285 ± 3

isomer,energy
O=C1CCPC1CS,0
SC/C=C1/CCPO1,17 ± 2
S/C=C/C1CCPO1,33 ± 2
O/C(=C\C=S)CCP,66 ± 2
O=C(/C=C/S)CCP,79 ± 2
O=C(CC=S)CCP,94 ± 2